Loss of methylamine, calculated barrier and reaction energy (gas phase, no zero-point energy; products apart; closed-shell steps only; from a machine-learned potential)

barrier, reaction energy in kJ/mol
- CCSCN → CC=S.CN: 250 ± 1, 96 ± 2
- NCSCBr → CN.S=CBr: 235 ± 2, 102 ± 2
- CNC(C)(S)CN → C=C(S)CN.CN: 307 ± 2, 86 ± 2
- CNC(C)(O)/C(C)=C(\O)SC → CN.CSC(=O)/C(C)=C(/C)O: 48 ± 3, -23 ± 3
- NCSCC(F)F → CN.FC(F)C=S: 255 ± 2, 123 ± 2
- CN[C@@H]1CC[C@H](C)N1 → CC1CCC=N1.CN: 228 ± 2, 52 ± 2